Computed reactions and their energies (gas phase, electronic energies; products apart; closed-shell steps only; machine-learned potential)

reaction, reaction energy (kJ/mol)
CCC(F)(CC)N(C)CCl>>C/C=C(\CC)N(C)CCl.F,66 ± 3
CCC(F)(CC)N(C)CCl>>CCC(F)(CCCl)N(C)C,17 ± 3
CCC(F)(CC)N(C)CCl>>C=NC.CCC(F)(Cl)CC,80 ± 3
CCC(F)(CC)N(C)CCl>>C/C=C(/F)N(C)CCl.CC,106 ± 3
CP(C)(=O)CS(C)(=O)=O>>CP(C)(O)=CS(C)(=O)=O,93 ± 3
CP(C)(=O)CS(C)(=O)=O>>CP(C)(=O)C=S(C)(=O)O,166 ± 3
CP(C)(=O)CS(C)(=O)=O>>C=P(C)(O)CS(C)(=O)=O,159 ± 3
CP(C)(=O)CS(C)(=O)=O>>C=S(=O)(O)CP(C)(C)=O,172 ± 3
CP(C)(=O)CS(C)(=O)=O>>CO[P+](C)(C)CS(=O)[O-],139 ± 3
C=C(C#C/N=N\C)SF>>C#CC(=C)SF.[CH2-][N+]#N,33 ± 3
C=C(C#C/N=N\C)SF>>C=NN=C=CC(=C)SF,-73 ± 3
C=C(C#C/N=N\C)SF>>C=C(C#CC)SF.N#N,-288 ± 3
CC[C@](Cl)(NOC)[C@@H](N)OC>>CC/C(=N/OC)C(N)OC.Cl,34 ± 3
CC[C@](Cl)(NOC)[C@@H](N)OC>>CCC(Cl)(C=N)NOC.CO,78 ± 3
C=C=CC(C)N(C)CN>>C/N=C/N.C=C/C=C/C,-55 ± 3
C=C=CC(C)N(C)CN>>C=C[C@@H]1[C@H](C)N(C)[C@@H]1N,-72 ± 3
C=C=CC(C)N(C)CN>>C#CC.C=CN(C)CN,73 ± 3
C=C1[C@H](N)[C@H]1CN(C)O>>C=CC(C=N)CN(C)O,-87 ± 3
C=C1[C@H](N)[C@H]1CN(C)O>>C=NC[C@H]1C(=C)[C@@H]1N.O,-85 ± 3
C=C1[C@H](N)[C@H]1CN(C)O>>C=C1[C@H](N)[C@H]1/C=N\C.O,-93 ± 3
CN[C@H]1O[C@@H](O)NN1C>>CNC(O)N(C)NC=O,-29 ± 3
CN[C@H]1O[C@@H](O)NN1C>>CNC(OC=O)N(C)N,-16 ± 3
CN[C@H]1O[C@@H](O)NN1C>>C/N=C/N(C)NC=O.O,1 ± 3
CN[C@H]1O[C@@H](O)NN1C>>C/N=C/N(C)NC(O)O,-6 ± 3
CN[C@H]1O[C@@H](O)NN1C>>C/N=C\N(C)NC(O)O,36 ± 3
CN[C@H]1O[C@@H](O)NN1C>>C/N=C/OC(O)NNC,36 ± 3
CC=C=C=C(CC)OC>>C/C=C\C#COC.C=C,133 ± 2